Isomers, calculated energies in kcal/mol (gas phase, electronic energies; best shapes found; ±0.6 kcal/mol)

C/C(=N\B(O)O)c1cccs1  0.0
C/C(=N/B(O)O)c1cccs1  1.8
OB(O)N1CC1c1cccs1  20.8
OB1O[C@@]2(CC=CS2)[C@@H]2CN12  38.0

C=NCOC(C)=N  0.0
CC(=O)NN1CC1  19.8
C/C(O)=N\N1CC1  24.5
C=C(O)NN1CC1  41.4